Computed reactions and barriers (gas phase, no zero-point energy; reactants and products apart; machine-learned potential, ±3 kJ/mol)

C[NH:3]C.O=[CH:1][O:2]C(F)(F)F>>C[N:3](C)[CH:1]=O.FC(F)(F)[OH:2]
broken C1-O2, N3-H4; formed C1-N3, O2-H4
activation energy 25 kJ/mol   ΔE = -73 kJ/mol

C[NH:3]C.FC(F)(F)O[CH:1]=[O:2]>>C[N:3](C)[CH:1](OC(F)(F)F)[OH:2]
broken N3-H4; formed C1-N3, O2-H4
activation energy 103 kJ/mol   ΔE = -43 kJ/mol

C[NH:4][CH3:3].O=[CH:1][O:2]C(F)(F)F>>C[NH:4][CH:1]=O.FC(F)(F)[O:2][CH3:3]
broken C1-O2, C3-N4; formed C1-N4, O2-C3
activation energy 270 kJ/mol   ΔE = -48 kJ/mol

CC(C)(C)[CH:1]=[O:2].C[NH:3]C>>CC(C)(C)[CH:1]([OH:2])[N:3](C)C
broken N3-H4; formed C1-N3, O2-H4
activation energy 108 kJ/mol   ΔE = -43 kJ/mol

CC(C)(C)[CH:1]=[O:2].C[NH:3][CH3:4]>>CC(C)(C)[CH:1]([O:2][CH3:4])[NH:3]C
broken N3-C4; formed C1-N3, O2-C4
activation energy 260 kJ/mol   ΔE = -30 kJ/mol

C[C:2](C)(C)[CH:1]=O.C[NH:3]C>>C[CH:2](C)C.C[N:3](C)[CH:1]=O
broken C1-C2, N3-H4; formed C1-N3, C2-H4
activation energy 263 kJ/mol   ΔE = -68 kJ/mol